Calculated reactions (gas phase, electronic energies; closed-shell steps only; ±2 kcal/mol)

Reactant: NN(C#CS)CO/C=C\O
Product: C=[N+](N)C#CS.[O-]/C=C\O
Barrier: 51.2 kcal/mol